Calculated reaction path (electronic energies, gas phase; machine-learned potential, ±0.5 kcal/mol)

CNB(C)CO → C=[NH+][BH-](C)CO ([1,3] hydrogen shift)

16
reactant, positions in Å
C 1.053 -1.864 1.034
N -0.085 -1.059 0.639
B -0.105 0.146 -0.067
C 1.185 0.914 -0.531
C -1.537 0.710 -0.465
O -1.511 2.140 -0.528
H 1.969 -1.403 0.681
H 0.994 -2.866 0.607
H 1.115 -1.958 2.119
H -0.968 -1.458 0.913
H 2.122 0.551 -0.113
H 1.267 0.868 -1.621
H 1.085 1.972 -0.290
H -2.313 0.374 0.233
H -1.800 0.296 -1.447
H -2.368 2.443 -0.827

16
transition state, 62 kcal/mol above the reactant
C 0.879 -1.063 1.463
N 0.406 0.147 1.433
B 0.203 -0.213 -0.280
C 1.269 0.649 -1.075
C -1.376 0.025 -0.417
O -1.747 1.310 0.106
H 1.890 -1.225 1.111
H 0.348 -1.440 -0.412
H 0.373 -1.904 1.932
H -0.519 0.227 1.844
H 2.293 0.463 -0.742
H 1.237 0.424 -2.143
H 1.075 1.715 -0.947
H -1.950 -0.760 0.090
H -1.622 -0.037 -1.483
H -2.656 1.485 -0.139

16
product, +33 kcal/mol relative to the reactant
C 0.970 -1.160 1.849
N 0.314 -0.368 1.107
B 0.184 -0.359 -0.481
C 1.135 0.840 -0.999
C -1.391 -0.061 -0.706
O -1.757 1.018 0.196
H 1.517 -1.966 1.378
H 0.528 -1.462 -0.852
H 0.990 -1.039 2.925
H -0.214 0.376 1.558
H 2.185 0.690 -0.736
H 1.085 0.904 -2.088
H 0.831 1.814 -0.607
H -2.026 -0.928 -0.494
H -1.579 0.243 -1.740
H -2.666 1.267 0.027

Changing bonds at start, saddle and product (Å; atoms numbered as listed): C1–H8 1.09, 1.98, 2.75; B3–H8 3.28, 1.24, 1.21


CCC1CCNC(=O)C1 → CCC1CCN=C(O)C1 ([1,3] hydrogen shift)

22
reactant, positions in Å
C 2.362 -0.798 0.723
C 1.242 -1.474 -0.058
C -0.015 -0.629 -0.262
C -0.643 -0.152 1.041
C -1.992 0.478 0.754
N -1.875 1.490 -0.283
C -0.954 1.516 -1.287
O -1.054 2.293 -2.222
C 0.231 0.584 -1.153
H 2.706 0.114 0.236
H 2.046 -0.539 1.734
H 3.219 -1.463 0.809
H 0.956 -2.394 0.457
H 1.619 -1.776 -1.039
H -0.752 -1.266 -0.764
H -0.778 -0.983 1.735
H 0.007 0.583 1.522
H -2.696 -0.302 0.448
H -2.393 0.952 1.650
H -2.662 2.095 -0.451
H 1.046 1.191 -0.750
H 0.521 0.296 -2.162

22
transition state, 43 kcal/mol above the reactant
C 2.361 -0.780 0.734
C 1.254 -1.474 -0.050
C -0.017 -0.647 -0.252
C -0.652 -0.186 1.058
C -2.022 0.440 0.815
N -1.949 1.398 -0.274
C -0.982 1.446 -1.145
O -1.244 2.390 -1.983
C 0.216 0.565 -1.158
H 2.688 0.140 0.251
H 2.042 -0.532 1.745
H 3.231 -1.431 0.815
H 0.982 -2.399 0.463
H 1.635 -1.767 -1.032
H -0.746 -1.292 -0.756
H -0.757 -1.028 1.745
H -0.004 0.551 1.539
H -2.752 -0.335 0.567
H -2.380 0.947 1.710
H -2.256 2.373 -1.119
H 1.062 1.161 -0.810
H 0.434 0.271 -2.185

22
product, +10 kcal/mol relative to the reactant
C 2.389 -0.756 0.678
C 1.270 -1.464 -0.076
C -0.033 -0.677 -0.206
C -0.637 -0.253 1.126
C -2.015 0.353 0.898
N -2.075 1.352 -0.162
C -1.125 1.416 -0.994
O -1.165 2.347 -1.978
C 0.113 0.572 -1.067
H 2.705 0.159 0.176
H 2.087 -0.496 1.691
H 3.262 -1.403 0.752
H 1.047 -2.408 0.426
H 1.620 -1.724 -1.079
H -0.759 -1.332 -0.701
H -0.719 -1.101 1.808
H 0.010 0.489 1.602
H -2.732 -0.434 0.650
H -2.380 0.826 1.810
H -1.983 2.838 -1.836
H 0.953 1.184 -0.729
H 0.303 0.326 -2.112

Bond lengths, start to saddle to product (Å; atoms in order): N6–H20 1.01, 1.33, 2.24; O8–H20 2.40, 1.33, 0.97